Calculated reactions (gas phase, no zero-point energy; closed-shell steps only)

C/C=C/[CH:1](CSC)[CH2:2][F:3] → C/C=C/[C:1](CSC)=[CH2:2].[FH:3] (loss of hydrogen fluoride): broken C1–H4, C2–F3; formed F3–H4; barrier 62.2 ± 0.7 kcal/mol

C/[CH:1]=C/[CH:2](CF)[CH2:3][S:4][CH3:5] → C[CH:1](/C=[CH:2]/CF)[CH3:5].[CH2:3]=[S:4] (fragmentation): broken C2–C3, S4–C5; formed C1–C5; barrier 79.3 ± 2.1 kcal/mol

C/C=C/C(CS[CH3:3])[CH2:1][F:2] → C/C=C/C1CS[CH2:3][CH2:1]1.[FH:2] (loss of hydrogen fluoride): broken C1–F2, C3–H4; formed C1–C3, F2–H4; barrier 87.8 ± 0.7 kcal/mol

C/[CH:1]=[CH:2]/C(CF)CS[CH3:3] → C[CH2:1][C@@H:2]1[C@H](CF)CS[CH2:3]1 (rearrangement): broken C3–H4; formed C1–H4, C2–C3; barrier 93.4 ± 0.6 kcal/mol